Lowest calculated barriers found (gas phase, no zero-point energy; products apart; closed-shell steps only)

From CON1CC1(N)OC
1. CONCC(=N)OC; activation energy 34.1 ± 0.6 kcal/mol, ΔE = -22.6 ± 0.6 kcal/mol
2. C=NC(=N)OC.CO; activation energy 36.2 ± 0.6 kcal/mol, ΔE = -37.5 ± 0.6 kcal/mol
3. C=NC(N)(OC)OC; activation energy 39.7 ± 0.6 kcal/mol, ΔE = -47.7 ± 0.6 kcal/mol
4. C=O.COC1(N)CN1; activation energy 54.9 ± 2.1 kcal/mol, ΔE = -19.5 ± 0.6 kcal/mol
5. CO.CON1CC1=N; activation energy 66.2 ± 0.6 kcal/mol, ΔE = 28.8 ± 0.6 kcal/mol

From CN(/C=C/S(C)(=O)=O)CCN
1. CN(C=C=S(C)(=O)O)CCN; activation energy 66.1 ± 0.8 kcal/mol, ΔE = 53.2 ± 0.8 kcal/mol
2. CS(=O)(O)=CC1CN1CCN; activation energy 83.4 ± 0.8 kcal/mol, ΔE = 59.0 ± 0.8 kcal/mol

From C#C[C@@]1(C(=O)Cl)S[C@]1(C)O
1. C#C/C(SC(C)=O)=C(/O)Cl; activation energy 20.2 ± 0.7 kcal/mol, ΔE = -1.6 ± 0.7 kcal/mol
2. C#CC(S)(C(C)=O)C(=O)Cl; activation energy 27.8 ± 0.7 kcal/mol, ΔE = -3.4 ± 0.7 kcal/mol
3. C=C=C(SC(=C)O)C(=O)Cl; activation energy 44.5 ± 0.8 kcal/mol, ΔE = -0.2 ± 0.7 kcal/mol
4. CC1(O)SC=C=C1C(=O)Cl; activation energy 60.2 ± 0.7 kcal/mol, ΔE = 20.8 ± 2.1 kcal/mol

From CC(Cl)(NO)C(=N)S
1. CC(Cl)(NO)C(N)=S; activation energy 28.3 ± 0.6 kcal/mol, ΔE = -10.5 ± 0.6 kcal/mol
2. CC(Cl)([NH2+][O-])C(=N)S; activation energy 57.3 ± 0.6 kcal/mol, ΔE = 21.9 ± 0.6 kcal/mol
3. C[C@@]1(Cl)NO[C@@]1(N)S; activation energy 61.4 ± 0.6 kcal/mol, ΔE = 9.3 ± 0.6 kcal/mol
4. CC(=N)Cl.N=C(O)S; activation energy 67.0 ± 0.6 kcal/mol, ΔE = -27.7 ± 0.6 kcal/mol
5. CNC(O)(Cl)C(=N)S; activation energy 88.3 ± 0.7 kcal/mol, ΔE = -31.3 ± 0.6 kcal/mol

From CN(/C=C/S)CC(F)(F)F
1. CN(CC(F)(F)F)C1CS1; activation energy 43.8 ± 0.7 kcal/mol, ΔE = -1.6 ± 0.7 kcal/mol
2. CN(CC=S)CC(F)(F)F; activation energy 60.2 ± 0.7 kcal/mol, ΔE = 4.5 ± 0.7 kcal/mol
3. CN(/[C-]=C/[SH2+])CC(F)(F)F; activation energy 74.9 ± 0.7 kcal/mol, ΔE = 74.5 ± 0.7 kcal/mol
4. CN(/C=C/S)C(F)(F)CF; activation energy 88.8 ± 0.7 kcal/mol, ΔE = 9.7 ± 0.7 kcal/mol

From C[C@@]1(CO)C(=N)S[C@H]1Br
1. C=O.CC1=C(N)SC1Br; activation energy 48.7 ± 0.6 kcal/mol, ΔE = 30.1 ± 0.6 kcal/mol
2. C[C@@]1([C@@H](S)Br)COC1=N; activation energy 53.6 ± 0.6 kcal/mol, ΔE = 7.8 ± 0.6 kcal/mol
3. C[C@](C#N)(CO)[C@@H](S)Br; activation energy 56.7 ± 0.6 kcal/mol, ΔE = -2.7 ± 0.6 kcal/mol
4. C/C(=C\Br)CO.N=C=S; activation energy 64.9 ± 0.7 kcal/mol, ΔE = 14.6 ± 0.6 kcal/mol
5. C[C@H](CO)[C@H](Br)SC#N; activation energy 92.8 ± 0.7 kcal/mol, ΔE = 0.2 ± 0.6 kcal/mol

From C/C=C(/CC)CC(F)[SiH3]
1. C/C=C(/CC)CC[SiH2]F; activation energy 43.8 ± 0.6 kcal/mol, ΔE = -56.0 ± 0.6 kcal/mol
2. C/C=C(\C=C\[SiH3])CC.F; activation energy 55.2 ± 0.6 kcal/mol, ΔE = 3.1 ± 0.7 kcal/mol
3. CCC1(CC)CC(F)[SiH2]1; activation energy 68.6 ± 0.6 kcal/mol, ΔE = -2.2 ± 0.6 kcal/mol
4. C/C=C(/CC)CC=[SiH2].F; activation energy 70.4 ± 0.6 kcal/mol, ΔE = 27.3 ± 0.6 kcal/mol
5. C=CC(=C)CC.FC[SiH3]; activation energy 76.8 ± 2.1 kcal/mol, ΔE = 23.6 ± 0.6 kcal/mol

From COCN(C)/C=C\c1ccco1
1. COC/N=C/C=C1/OC=CC1C; activation energy 65.5 ± 2.2 kcal/mol, ΔE = 4.0 ± 0.8 kcal/mol
2. C=[N+]([CH2-])/C=C\c1ccco1.CO; activation energy 68.2 ± 0.9 kcal/mol, ΔE = 52.8 ± 0.8 kcal/mol
3. COCN(C)/C=C\C#CCC=O; activation energy 95.8 ± 0.8 kcal/mol, ΔE = 30.3 ± 0.8 kcal/mol